Computed activation energies (electronic energies, gas phase; relative to separate molecules; closed-shell steps only)

Reactions of CS(=O)C(=O)C(=O)c1cccs1

| product | barrier (kcal/mol) |
|---|---|
| O=C=C(O)c1cccs1.[CH2-][S+]=O | 44.2 ± 0.8 |
| C[S+](O)c1oc2ccsc2c1[O-] | 74.4 ± 0.9 |

Reactions of C/C=C/C(=S)CO

| product | barrier (kcal/mol) |
|---|---|
| CC1C=C(CO)S1 | 31.9 ± 0.5 |
| C/C=C/C1(S)CO1 | 52.7 ± 0.5 |
| C/C=C/C(S)=C\O | 58.5 ± 0.5 |
| C=O.CCC=C=S | 62.7 ± 0.5 |
| CC=C=C(S)CO | 66.7 ± 0.5 |

Reactions of C#CC(C)SC.O=C1N=C1S

| product | barrier (kcal/mol) |
|---|---|
| C=C1C(C)[S+]1C.O=C1N=C1[S-] | 22.8 ± 0.8 |

Reactions of COc1ccc(C(=O)C(=O)C=O)cc1

| product | barrier (kcal/mol) |
|---|---|
| COC1=C[C@H]2C3=C[C@@H]1O[C@@H]2C(=O)C3=O | 63.8 ± 0.6 |
| COC1=C[C@H]2O[C@@H]3C(=O)C(=O)C2=C[C@H]13 | 84.7 ± 0.6 |
| C=O.O=CC(=O)C(=O)c1ccccc1 | 105.0 ± 0.7 |

Reactions of CC1OCN=C(Cl)N1O

| product | barrier (kcal/mol) |
|---|---|
| C=N/C(Cl)=N/O.CC=O | 36.6 ± 0.7 |
| CC1N=C(Cl)N=CO1.O | 60.6 ± 2.1 |
| C[C@H]1OCN[C@@]2(Cl)ON12 | 71.2 ± 0.6 |

Reactions of C=CC(=C)C.CC(=C=O)CO

| product | barrier (kcal/mol) |
|---|---|
| CC1=CCC(=O)C(C)(CO)C1 | 29.3 ± 0.5 |
| C=CC(C)(C)C(=O)/C(C)=C/O | 43.2 ± 0.5 |

Reactions of C[C@H]1C[Si@@H](C)C1=S

| product | barrier (kcal/mol) |
|---|---|
| C[Si@@H]1C[C@@]1(C)C=S | 43.4 ± 0.5 |
| C=CC[SiH](C)C=S | 57.1 ± 0.5 |

Reactions of C=P.CC=C=O

| product | barrier (kcal/mol) |
|---|---|
| CC1PCC1=O | 13.8 ± 0.4 |
| C=CC(=O)CP | 24.3 ± 0.4 |
| C=PC(C)C=O | 25.7 ± 0.4 |
| CC#COPC | 29.4 ± 0.4 |
| C=PC(=O)CC | 35.6 ± 0.4 |
| CC#COCP | 40.5 ± 0.4 |